Easiest reactions found, calculated (gas phase, no zero-point energy; products apart; closed-shell steps only; from a machine-learned potential)

From C[SiH2]O[C@](O)(NS)[C@H](C)O
1. C[C@@H]1O[Si@@H](C)O[C@]1(O)NS.[H][H]; Ea = 37.8 ± 0.7 kcal/mol, ΔE = -14.6 ± 0.7 kcal/mol
2. CC(O)/C(O)=N/S.C[SiH2]O; Ea = 40.0 ± 0.7 kcal/mol, ΔE = +8.4 ± 0.7 kcal/mol
3. C[SiH2]OC(=O)C(C)O.NS; Ea = 45.5 ± 0.7 kcal/mol, ΔE = +0.6 ± 0.7 kcal/mol
4. C=CC(O)(NS)O[SiH2]C.O; Ea = 77.6 ± 0.7 kcal/mol, ΔE = +16.1 ± 0.7 kcal/mol
From CCC(O)B(CS)N=N
1. CCC(O)[B-]1=N[NH2+]SC1; Ea = 21.5 ± 0.7 kcal/mol, ΔE = +0.4 ± 0.6 kcal/mol
2. CCC(O)[BH-]1C[SH+]1.N#N; Ea = 25.2 ± 0.6 kcal/mol, ΔE = -35.8 ± 0.6 kcal/mol
3. C=S.CCC(O)BN=N; Ea = 45.3 ± 0.6 kcal/mol, ΔE = +34.4 ± 0.6 kcal/mol
4. OC1CC[NH2+]N=[B-]1CS; Ea = 51.6 ± 2.1 kcal/mol, ΔE = +0.6 ± 0.6 kcal/mol
From CC1CCCCN1C
1. CC1[CH-]CCC[NH+]1C; Ea = 78.1 ± 0.6 kcal/mol, ΔE = +68.4 ± 0.6 kcal/mol
2. C=NC(C)CCCC; Ea = 114.7 ± 0.6 kcal/mol, ΔE = +11.0 ± 0.6 kcal/mol
3. C[C@H]1CCN(C)[C@@H]1C; Ea = 135.9 ± 2.1 kcal/mol, ΔE = +2.1 ± 0.6 kcal/mol
From N=C/N=N\[C@H]1C[C@H]1N=O
1. N=C=N/N=C/CCN=O; Ea = 58.3 ± 0.7 kcal/mol, ΔE = -24.8 ± 0.6 kcal/mol